Computed reactant, transition state and product (gas phase, no zero-point energy; from a machine-learned potential, ±0.5 kcal/mol)

C[C@H]1N2[C@H](C)C12C → C/C=N/C(C)=C/C

18
reactant, positions in Å
C 1.539 -1.313 1.121
C 0.250 -0.658 0.719
N 0.262 0.828 0.800
C -0.907 1.033 -0.098
C -2.310 0.637 0.277
C 0.170 0.126 -0.524
C 1.148 0.283 -1.635
H 1.557 -1.481 2.196
H 1.652 -2.277 0.626
H 2.387 -0.681 0.863
H -0.641 -1.166 1.073
H -0.852 2.021 -0.548
H -2.952 0.678 -0.603
H -2.708 1.336 1.013
H -2.377 -0.364 0.690
H 1.258 1.338 -1.886
H 0.811 -0.247 -2.525
H 2.124 -0.106 -1.354

18
transition state, 35 kcal/mol above the reactant
C 1.390 -1.954 0.456
C 0.340 -0.901 0.558
N 0.051 1.326 0.984
C -0.952 1.201 0.061
C -2.354 0.811 0.446
C 0.381 0.336 -0.079
C 1.330 0.674 -1.188
H 1.640 -2.345 1.441
H 1.022 -2.797 -0.135
H 2.298 -1.585 -0.015
H -0.470 -1.055 1.255
H -0.873 1.782 -0.862
H -2.970 0.594 -0.425
H -2.802 1.645 0.988
H -2.358 -0.049 1.110
H 1.161 1.693 -1.530
H 1.221 -0.006 -2.033
H 2.358 0.615 -0.828

18
product, -25 kcal/mol relative to the reactant
C 1.766 -2.075 0.018
C 0.642 -1.140 0.334
N -0.463 0.993 0.394
C -1.650 0.625 0.128
C -2.837 1.406 0.579
C 0.603 0.155 -0.009
C 1.697 0.873 -0.755
H 2.215 -2.472 0.929
H 1.411 -2.929 -0.560
H 2.549 -1.586 -0.558
H -0.180 -1.535 0.918
H -1.832 -0.291 -0.445
H -3.461 1.676 -0.272
H -2.519 2.304 1.101
H -3.451 0.799 1.246
H 1.437 1.923 -0.859
H 1.833 0.453 -1.751
H 2.650 0.807 -0.231

Bond lengths, start to saddle to product (Å; atoms in order): C2–N3 1.49, 2.29, 2.40; C4–C6 1.47, 1.59, 2.31